Calculated reactions, lowest barriers found (electronic energies, gas phase; products apart; closed-shell steps only; from a machine-learned potential)

{
 "reactant": "CP(C)CC(=O)O/N=C/[SiH3]",
 "reactions_kcal_mol": [
  {
   "product": "CP(C)CC(=O)O.N#C[SiH3]",
   "reaction_energy": -42.1,
   "barrier": 25.0,
   "error": 0.7
  },
  {
   "product": "C#N.CP(C)CC(=O)O[SiH3]",
   "reaction_energy": -52.8,
   "barrier": 35.3,
   "error": 0.7,
   "type": "loss of hydrogen cyanide"
  },
  {
   "product": "CP(C)CC(=O)O/C=N\\[SiH3]",
   "reaction_energy": -47.0,
   "barrier": 35.7,
   "error": 0.7
  },
  {
   "product": "C=C(O)O/N=C/[SiH3].C=PC",
   "reaction_energy": 51.8,
   "barrier": 58.4,
   "error": 0.7
  },
  {
   "product": "CP(C)CC(=O)ONC=[SiH2]",
   "reaction_energy": 25.5,
   "barrier": 59.0,
   "error": 0.7,
   "type": "[1,3] hydrogen shift"
  },
  {
   "product": "CP(C)/C=C(\\O)O/N=C/[SiH3]",
   "reaction_energy": 19.1,
   "barrier": 71.8,
   "error": 0.7,
   "type": "[1,3] hydrogen shift"
  }
 ]
}

* * *

{
 "reactant": "CC(F)C(C)(C)C",
 "reactions_kcal_mol": [
  {
   "product": "C=CC(C)(C)C.F",
   "reaction_energy": 16.8,
   "barrier": 58.9,
   "error": 0.5,
   "type": "loss of hydrogen fluoride"
  },
  {
   "product": "CC1CC1(C)C.F",
   "reaction_energy": 22.4,
   "barrier": 79.2,
   "error": 0.5,
   "type": "loss of hydrogen fluoride"
  },
  {
   "product": "CC(C)(C)CCF",
   "reaction_energy": 4.8,
   "barrier": 87.6,
   "error": 0.5
  },
  {
   "product": "C=C(C)C.CCF",
   "reaction_energy": 25.9,
   "barrier": 91.8,
   "error": 2.1
  },
  {
   "product": "CC=C(C)C.CF",
   "reaction_energy": 28.9,
   "barrier": 106.5,
   "error": 0.5,
   "type": "loss of fluoromethane"
  },
  {
   "product": "C=CF.CC(C)C",
   "reaction_energy": 29.1,
   "barrier": 114.7,
   "error": 0.5
  }
 ]
}

* * *

{
 "reactant": "C#CCC(=O)ON=C",
 "reactions_kcal_mol": [
  {
   "product": "C#CCC(=O)O.C#N",
   "reaction_energy": -33.0,
   "barrier": 34.2,
   "error": 0.6,
   "type": "loss of hydrogen cyanide"
  },
  {
   "product": "O=C1C=C=CCNO1",
   "reaction_energy": 5.8,
   "barrier": 47.0,
   "error": 0.6
  },
  {
   "product": "C#CC=C=O.C=[NH+][O-]",
   "reaction_energy": 41.0,
   "barrier": 47.8,
   "error": 0.6
  },
  {
   "product": "C#C/C=C(\\O)ON=C",
   "reaction_energy": 13.0,
   "barrier": 69.6,
   "error": 0.6,
   "type": "[1,3] hydrogen shift"
  },
  {
   "product": "C#CC=C=O.CN=O",
   "reaction_energy": 42.9,
   "barrier": 76.6,
   "error": 0.6
  }
 ]
}